Computed reactions and their energies (gas phase, electronic energies; products apart; closed-shell steps only)

{
  "reactant": "C=C(C)C1CC1",
  "reactions_kj_mol": [
    {
      "product": "C=C(C)/C=C/C",
      "reaction_energy": -48,
      "error": 1
    },
    {
      "product": "C=CCC(=C)C",
      "reaction_energy": -22,
      "error": 1
    },
    {
      "product": "C=C(C)C(=C)C",
      "reaction_energy": -46,
      "error": 1
    },
    {
      "product": "C=CC=C(C)C",
      "reaction_energy": -45,
      "error": 1
    },
    {
      "product": "C.C#CC1CC1",
      "reaction_energy": 142,
      "error": 1,
      "type": "loss of methane"
    },
    {
      "product": "C#CC.C1CC1",
      "reaction_energy": 158,
      "error": 1
    }
  ]
}
{
  "reactant": "C=C/C(=C/c1ccc(OC)cc1)C1CC1",
  "reactions_kj_mol": [
    {
      "product": "C=C/C(=C/c1ccc(OC)cc1)C(=C)C",
      "reaction_energy": -37,
      "error": 3
    }
  ]
}
{
  "reactant": "CS/C(=C\\C1CO1)C1CC1",
  "reactions_kj_mol": [
    {
      "product": "CS/C(=C\\CC=O)C1CC1",
      "reaction_energy": -90,
      "error": 3
    },
    {
      "product": "CS/C(=C\\C(C)=O)C1CC1",
      "reaction_energy": -108,
      "error": 3
    },
    {
      "product": "CSC(/C=C/CO)=C1CC1",
      "reaction_energy": -14,
      "error": 3
    },
    {
      "product": "C.S=C(/C=C1\\CO1)C1CC1",
      "reaction_energy": 68,
      "error": 3,
      "type": "loss of methane"
    },
    {
      "product": "C.S=C(/C=C1/CO1)C1CC1",
      "reaction_energy": 68,
      "error": 3,
      "type": "loss of methane"
    }
  ]
}
{
  "reactant": "C=CC=C(C1CC1)C1CC1",
  "reactions_kj_mol": [
    {
      "product": "C/C=C\\C(=C1CC1)C1CC1",
      "reaction_energy": 43,
      "error": 2,
      "type": "[1,5] hydrogen shift"
    },
    {
      "product": "C=C=C/C(=C\\CC)C1CC1",
      "reaction_energy": 17,
      "error": 2
    },
    {
      "product": "C1CC1=C(C1CC1)C1CC1",
      "reaction_energy": 78,
      "error": 2
    },
    {
      "product": "C[C@H]1C=C(C2CC2)[C@@H]2C[C@H]12",
      "reaction_energy": -74,
      "error": 2
    }
  ]
}
{
  "reactant": "O=C/C=C/C1CC1",
  "reactions_kj_mol": [
    {
      "product": "C1=CC(C2CC2)O1",
      "reaction_energy": 113,
      "error": 1,
      "type": "ring closure (ring of 4)"
    },
    {
      "product": "C=C/C=C\\CC=O",
      "reaction_energy": -17,
      "error": 1
    },
    {
      "product": "O/C=C\\[C@@H]1[C@@H]2C[C@H]12",
      "reaction_energy": 113,
      "error": 1
    },
    {
      "product": "O/C=C\\C1[C@H]2C[C@H]12",
      "reaction_energy": 114,
      "error": 1
    },
    {
      "product": "C/C=C/C=C/C=O",
      "reaction_energy": -51,
      "error": 1
    },
    {
      "product": "OC=C=CC1CC1",
      "reaction_energy": 106,
      "error": 1,
      "type": "[1,3] hydrogen shift"
    },
    {
      "product": "O/C=C\\C=C1CC1",
      "reaction_energy": 74,
      "error": 1,
      "type": "[1,5] hydrogen shift"
    },
    {
      "product": "C=CC1CC1.[C-]#[O+]",
      "reaction_energy": 17,
      "error": 1,
      "type": "loss of carbon monoxide"
    },
    {
      "product": "O/C=C/[C@@H]1[C@@H]2C[C@H]12",
      "reaction_energy": 124,
      "error": 1
    },
    {
      "product": "O/C=C/C=C1CC1",
      "reaction_energy": 75,
      "error": 1,
      "type": "[1,5] hydrogen shift"
    }
  ]
}
{
  "reactant": "C=C(c1ccccc1)C1CC1",
  "reactions_kj_mol": [
    {
      "product": "C=C/C=C(\\C)c1ccccc1",
      "reaction_energy": -47,
      "error": 2
    }
  ]
}